Computed reactions and their energies (gas phase, electronic energies; relative to the pair in contact; products in contact; machine-learned potential)

reactant: C=[N+]([O-])[O-:3].CSC1[CH2:1][O:2]1
product: C=[N+]([O-])[O:3][CH2:1]C(SC)[O-:2]
bonds: broken C1-O2; formed C1-O3
reaction energy: -40 ± 3 kJ/mol

reactant: C=[N+]([O-])[O-:5].C[S:4][CH:3]1[CH2:1][O:2]1
product: C=[N+]([O-])[O:5][CH2:1][CH:3]=[O:2].C[S-:4]
bonds: broken C1-O2, C3-S4; formed C1-O5
reaction energy: -14 ± 3 kJ/mol

reactant: C[S:4][CH:3]1[CH2:1][O:2]1.[O-][N+]([O-])=[CH2:5]
product: C[S-:4].O=[N+]([O-])[CH2:5][CH2:1][CH:3]=[O:2]
bonds: broken C1-O2, C3-S4; formed C1-C5
reaction energy: -141 ± 3 kJ/mol

reactant: C[S:2][CH:1]1CO1.[O-][N+]([O-])=[CH2:3]
product: C[S-:2].O=[N+]([O-])[CH2:3][CH:1]1CO1
bonds: broken C1-S2; formed C1-C3
reaction energy: -6 ± 3 kJ/mol

---

reactant: C=[N+]([O-])[O-:2].CCC[SH:1]
product: C=[N+]([O-])[OH:2].CCC[S-:1]
bonds: broken S1-H3; formed H3-O2
reaction energy: 22 ± 2 kJ/mol

reactant: C=[N+]([O-])[O-:3].CC[CH2:1][SH:2]
product: C=[N+]([O-])[O:3][CH2:1]CC.[SH-:2]
bonds: broken C1-S2; formed C1-O3
reaction energy: 63 ± 2 kJ/mol

reactant: CC[CH2:1][SH:2].[O-][N+]([O-])=[CH2:3]
product: CC[CH2:1][CH2:3][N+](=O)[O-].[SH-:2]
bonds: broken C1-S2; formed C1-C3
reaction energy: -51 ± 2 kJ/mol

reactant: CCC[SH:1].[O-][N+:3]([O-])=[CH2:2]
product: CCC[SH+:1][CH2-:2].O=[N:3][O-]
bonds: broken C2-N3; formed S1-C2
reaction energy: 144 ± 2 kJ/mol

---

reactant: Clc1ccc(-c2ccco2)[cH:1]c1.[O-][N+]([O-])=[CH2:2]
product: Clc1ccc(-c2ccco2)[c-:1]c1.O=[N+]([O-])[CH3:2]
bonds: broken C1-H3; formed H3-C2
reaction energy: 128 ± 5 kJ/mol

---

reactant: NC[C:1]1=CC(=O)OC1=O.[O-][N+]([O-])=[CH2:2]
product: NC[C:1]1([CH2:2][N+](=O)[O-])C=C([O-])OC1=O
bonds: formed C1-C2
reaction energy: -61 ± 4 kJ/mol

reactant: C=[N+]([O-])[O-:2].N[CH2:1]C1=CC(=O)OC1=O
product: C=[N+]([O-])[OH:2].N/[CH:1]=C1\C=C([O-])OC1=O
bonds: broken C1-H3; formed H3-O2
reaction energy: 33 ± 4 kJ/mol

reactant: NCC1=[CH:1]C(=O)OC1=O.[O-][N+]([O-])=[CH2:2]
product: NCC1=[C:1]=C([O-])OC1=O.O=[N+]([O-])[CH3:2]
bonds: broken C1-H3; formed H3-C2
reaction energy: 74 ± 4 kJ/mol